Calculated reactions (gas phase, no zero-point energy; relative to separate molecules)

reactant: C=C/C(=C/[CH2:2][O:3]C)[NH2:1]
product: C=CC(C=[CH2:2])=[NH:1].C[OH:3]
bonds: broken N1–H4, C2–O3; formed O3–H4
barrier: 157 ± 2 kJ/mol

reactant: COC/[CH:2]=C(\N)C=[CH2:1]
product: COC[CH:2]1C(N)=C[CH2:1]1
bonds: formed C1–C2
barrier: 187 ± 2 kJ/mol

reactant: COC/[CH:4]=C(/[CH:2]=[CH2:1])[NH2:3]
product: COC[C@H:4]1C(=[NH:3])[C@H:2]1[CH3:1]
bonds: broken N3–H5; formed C1–H5, C2–C4
barrier: 295 ± 3 kJ/mol

reactant: C=C/C(N)=[CH:1]/[CH2:2][O:3]C
product: C=CC(N)=[C:1]=[CH2:2].C[OH:3]
bonds: broken C1–H4, C2–O3; formed O3–H4
barrier: 338 ± 2 kJ/mol

reactant: C=[CH:1]/C(=C/COC)[NH2:2]
product: C=[C-:1]/C(=C/COC)[NH3+:2]
bonds: broken C1–H3; formed N2–H3
barrier: 348 ± 2 kJ/mol

reactant: C=C/C([NH2:1])=[CH:2]/COC
product: C=CC(=[NH:1])[CH2:2]COC
bonds: broken N1–H3; formed C2–H3
barrier: 351 ± 2 kJ/mol

---

reactant: Cl[N:1]1C=C[C:2]12C=C2
product: Cl/[N:1]=C/C=[C:2]1C=C1
bonds: broken N1–C2
barrier: 70 ± 2 kJ/mol

reactant: C1=CC12[N:2]([Cl:1])[CH:3]=[CH:4]2
product: C1=CC12[N:2]1[C@H:3]([Cl:1])[C@@H:4]21
bonds: broken Cl1–N2; formed Cl1–C3, N2–C4
barrier: 172 ± 2 kJ/mol

reactant: C1=CC12[N:2]([Cl:1])C=[CH:3]2
product: C1=CC12[N:2]=C[CH:3]2[Cl:1]
bonds: broken Cl1–N2; formed Cl1–C3
barrier: 180 ± 9 kJ/mol

---

reactant: CC(C)(Cl)[O:1][P:2](F)[OH:3]
product: CC(C)(Cl)[OH:1].F[P:2]=[O:3]
bonds: broken O1–P2, O3–H4; formed O1–H4
barrier: 154 ± 2 kJ/mol

reactant: C[C:2](OP(O)F)([CH3:1])[Cl:3]
product: C[C:2](OP(O)F)=[CH2:1].[ClH:3]
bonds: broken C1–H4, C2–Cl3; formed Cl3–H4
barrier: 179 ± 2 kJ/mol

reactant: CC(C)(Cl)O[P:1]([OH:2])[F:3]
product: CC(C)(Cl)O[P:1]=[O:2].[FH:3]
bonds: broken P1–F3, O2–H4; formed F3–H4
barrier: 182 ± 2 kJ/mol

reactant: C[C:2](Cl)([CH3:1])[O:3]P(O)F
product: C[C:2](Cl)=[CH2:1].OP(F)[OH:3]
bonds: broken C1–H4, C2–O3; formed O3–H4
barrier: 252 ± 3 kJ/mol

reactant: C[C:2](OP(O)F)([CH3:1])[Cl:3]
product: C[CH:2](OP(O)F)[CH2:1][Cl:3]
bonds: broken C1–H4, C2–Cl3; formed C1–Cl3, C2–H4
barrier: 298 ± 3 kJ/mol

---

reactant: C[C:3](C)(/C=[CH:2]/[BH2:1])[SH:4]
product: C[C:3](C)=C[CH:2]1[BH2-:1][SH+:4]1
bonds: broken C3–S4; formed B1–S4, C2–S4
barrier: 197 ± 2 kJ/mol

reactant: CC(C)(S)/[CH:3]=[CH:2]/[BH2:1]
product: CC(C)(S)[CH:3]1[BH:1][CH2:2]1
bonds: broken B1–H4; formed B1–C3, C2–H4
barrier: 211 ± 2 kJ/mol

reactant: B/C=[CH:1]/[C:2](C)(C)[SH:3]
product: BC=[C:1]=[C:2](C)C.[SH2:3]
bonds: broken C1–H4, C2–S3; formed S3–H4
barrier: 313 ± 2 kJ/mol

---

reactant: CCN(C[SH:2])C(OC)=[CH2:1]
product: CC/[N+](C[S-:2])=C(/OC)[CH3:1]
bonds: broken S2–H3; formed C1–H3
barrier: 126 ± 3 kJ/mol

reactant: CC[N:2](C(OC)=[CH2:1])[CH2:3][SH:4]
product: CC/[N:2]=C(/OC)[CH3:1].[CH2:3]=[S:4]
bonds: broken N2–C3, S4–H5; formed C1–H5
barrier: 129 ± 3 kJ/mol

reactant: C=C(OC)[N:1](CC)C[SH:2]
product: C=C(OC)[NH+:1](CC)C[S-:2]
bonds: broken S2–H3; formed N1–H3
barrier: 149 ± 3 kJ/mol

reactant: C=[C:1](OC)[N:2](CC)[CH2:3][SH:4]
product: C=[C:1](OC)[SH:4].CC[N:2]=[CH2:3]
bonds: broken C1–N2, C3–S4; formed C1–S4
barrier: 286 ± 3 kJ/mol

---

reactant: C#CC[NH:1][C@H:2]([C@](C)(N)CO)[OH:3]
product: C#CC[NH2:1].CC(N)(CO)[CH:2]=[O:3]
bonds: broken N1–C2, O3–H4; formed N1–H4
barrier: 173 ± 3 kJ/mol

reactant: C#CC[NH:1][C@H:2]([C@](C)(N)CO)[OH:3]
product: C#CC/[N:1]=[CH:2]/C(C)(N)CO.[OH2:3]
bonds: broken N1–H4, C2–O3; formed O3–H4
barrier: 230 ± 3 kJ/mol

reactant: C[C@@](N)(CO)[C@@H](NC[C:2]#[CH:1])[OH:3]
product: C[C@@](N)(CO)[C@H]1NC[C:2](=[CH2:1])[O:3]1
bonds: broken O3–H4; formed C1–H4, C2–O3
barrier: 271 ± 3 kJ/mol

reactant: C#CCN[C@@H](O)[C@](C)([NH2:1])[CH2:2]O
product: C#CCN[C@@H](O)[C@](C)([NH3+:1])[CH-:2]O
bonds: broken C2–H3; formed N1–H3
barrier: 300 ± 3 kJ/mol

reactant: C[C@@](N)(CO)[C@H](O)[NH:3]C[C:2]#[CH:1]
product: C[C@@](N)(CO)[C@H](O)[N:3]1C[C:2]1=[CH2:1]
bonds: broken N3–H4; formed C1–H4, C2–N3
barrier: 362 ± 3 kJ/mol

---

reactant: CC[O:1][N:2](C(C)C)[SH:3]
product: CC(C)[N:2]=[S:3].CC[OH:1]
bonds: broken O1–N2, S3–H4; formed O1–H4
barrier: 148 ± 2 kJ/mol

reactant: CC(C)N(S)[O:3][CH2:2][CH3:1]
product: CC(C)N(S)[OH:3].[CH2:1]=[CH2:2]
bonds: broken C1–H4, C2–O3; formed O3–H4
barrier: 282 ± 2 kJ/mol

---

reactant: O=C1C=CC1[NH2:3].O=[C:1]1C(F)C=[N:2]1
product: O=C1C=C[C@H]1[NH:3][C:1](=O)[C@H](F)C=[NH:2]
bonds: broken C1–N2, N3–H4; formed C1–N3, N2–H4
barrier: 109 ± 4 kJ/mol

reactant: NC1C(=[O:4])C=[CH:3]1.O=C1C(F)[CH:2]=[N:1]1
product: N[C@H]1C2=C[C@H:3]1[N:1]1C(=O)[C@H](F)[C@@H:2]1[O:4]2
bonds: formed N1–C3, C2–O4
barrier: 154 ± 4 kJ/mol